Lowest calculated barriers found (gas phase, no zero-point energy; products apart; from a machine-learned potential)

{
 "reactant": "CC[C@@H]1C=C(BO)[C@@H]1N",
 "reactions_kj_mol": [
  {
   "product": "CC/C=C\\C(BO)=C\\N",
   "barrier": 107,
   "reaction_energy": -53,
   "error": 3,
   "type": "ring opening"
  },
  {
   "product": "CC/C=C/C(BO)=C\\N",
   "barrier": 160,
   "reaction_energy": -66,
   "error": 3,
   "type": "ring opening"
  },
  {
   "product": "C=C.N[C@@H]1C=C[C@H]1BO",
   "barrier": 279,
   "reaction_energy": 148,
   "error": 3,
   "type": "loss of ethylene"
  },
  {
   "product": "CC[C@@H]1C[C@]2(BO)N[C@H]12",
   "barrier": 327,
   "reaction_energy": 37,
   "error": 3
  },
  {
   "product": "CCC(C=N)/C=C\\BO",
   "barrier": 340,
   "reaction_energy": -22,
   "error": 9
  }
 ]
}

---

{
 "reactant": "CN/C(C#N)=C/N",
 "reactions_kj_mol": [
  {
   "product": "CNC(=C=N)C=N",
   "barrier": 225,
   "reaction_energy": 103,
   "error": 2,
   "type": "[1,5] hydrogen shift"
  },
  {
   "product": "C/N=C(\\C#N)CN",
   "barrier": 277,
   "reaction_energy": 6,
   "error": 2,
   "type": "[1,3] hydrogen shift"
  },
  {
   "product": "C=N.N=C=C=CN",
   "barrier": 310,
   "reaction_energy": 224,
   "error": 2
  },
  {
   "product": "N/C=C1\\[C]NCN1",
   "barrier": 325,
   "reaction_energy": 136,
   "error": 2
  }
 ]
}